Calculated reaction energies (gas phase, electronic energies; products apart; from a machine-learned potential, ±0.6 kcal/mol)

CO[C:1](C)(C)[O:2]N=[S:3]>>CO[C:1](C)(C)[S:3]N=[O:2]
broken C1-O2; formed C1-S3
energy change -3.9 kcal/mol

CO[C:1](C)([CH3:2])[O:3]N=[S:4]>>CO[C:1](C)=[CH2:2].N(=[O:3])[SH:4]
broken C1-O3, C2-H5; formed S4-H5
energy change +16.3 kcal/mol

C[C:3](C)([O:2][CH3:1])[O:4]N=[S:5]>>C[C:3](C)=[O:2].N(=[O:4])[S:5][CH3:1]
broken C1-O2, C3-O4; formed C1-S5
energy change -5.5 kcal/mol

C[O:1][C:2](C)(ON=S)[CH3:3]>>C[C:2](ON=S)=[CH2:3].C[OH:1]
broken O1-C2, C3-H4; formed O1-H4
energy change +23.9 kcal/mol

C[C:3](C)([O:2][CH3:1])[O:4]N=S>>C[C:3](C)=[O:2].S=N[O:4][CH3:1]
broken C1-O2, C3-O4; formed C1-O4
energy change +7.3 kcal/mol